Calculated reactions, lowest barriers found (gas phase, electronic energies; reactants and products apart; from a machine-learned potential)

FN/C(=C\Br)C1CC1

| product | reaction energy (kcal/mol) | barrier (kcal/mol) | kind |
|---|---|---|---|
| N=C(C(F)Br)C1CC1 | -50.9 ± 0.6 | 41.0 ± 2.1 | [1,3] shift of a group |
| F[C@@]1(C2CC2)N[C@H]1Br | -34.5 ± 0.6 | 42.1 ± 2.1 |  |
| F/N=C(/CBr)C1CC1 | -13.8 ± 0.6 | 51.4 ± 0.6 | [1,3] hydrogen shift |
| C=C/C=C(\CBr)NF | -10.6 ± 0.6 | 58.8 ± 2.1 |  |
| CC[C@@H]1/C(=N/F)[C@H]1Br | 3.7 ± 0.6 | 70.1 ± 0.6 |  |

C/N=C(/F)[BH2-]C1(C)N[NH+]=C1O

| product | reaction energy (kcal/mol) | barrier (kcal/mol) | kind |
|---|---|---|---|
| C/N=C(/F)B[C@@]1(C)NN[C@@H]1O | -2.1 ± 0.8 | 18.4 ± 0.8 | [1,3] hydrogen shift |
| C/[NH+]=C(/F)[BH2-]C1(C)NN=C1O | -12.4 ± 0.8 | 23.4 ± 0.8 | [1,6] hydrogen shift |
| C/N=C(/F)[BH-]1N[NH+]=C(O)C1C | -43.6 ± 0.8 | 31.4 ± 0.8 |  |
| BC1(C)NNC1=O.C/N=C/F | 2.2 ± 0.8 | 32.6 ± 0.8 |  |
| CC12[BH2-]C(F)=NC[NH+](N1)C2O | -5.4 ± 0.8 | 38.1 ± 0.8 |  |
| CN[C@@]1(F)[BH2-][C@@]2(C)C(O)=[NH+]N21 | 4.6 ± 0.8 | 44.0 ± 0.8 |  |
| C/N=C(/F)[BH2-]C1(C)N[NH2+]C1=O | -5.2 ± 0.8 | 57.3 ± 0.8 | [1,3] hydrogen shift |

C=CC1C=C1.ClC#CC1NS1

| product | reaction energy (kcal/mol) | barrier (kcal/mol) | kind |
|---|---|---|---|
| CC(C(Cl)=C=C1NS1)C1C=C1 | -26.9 ± 0.8 | 31.9 ± 0.8 | addition |

C[C@@]12CC[C@@H](NO1)C2=S

| product | reaction energy (kcal/mol) | barrier (kcal/mol) | kind |
|---|---|---|---|
| CC1=C([S-])C([NH+]=O)CC1 | 20.1 ± 2.1 | 39.4 ± 2.1 | ring opening |
| CC1(CCC=N)OC1=S | -12.9 ± 0.7 | 45.2 ± 0.6 |  |
| C=C1CCC(NO)C1=S | -0.3 ± 0.7 | 71.0 ± 0.7 |  |

C/N=C(/C)C=S.C=C/C=C(/O)F

| product | reaction energy (kcal/mol) | barrier (kcal/mol) | kind |
|---|---|---|---|
| C/N=C(/C)[C@@H]1CC=C[C@](O)(F)S1 | -40.7 ± 0.8 | 9.2 ± 0.8 | [4+2] cycloaddition |
| C/C(=C\S)N(C)C/C=C\C(=O)F | -35.3 ± 0.8 | 16.3 ± 0.8 | addition |

CC/C(N)=C(\C)C=O

| product | reaction energy (kcal/mol) | barrier (kcal/mol) | kind |
|---|---|---|---|
| CCC(=N)/C(C)=C\O | 4.9 ± 0.6 | 7.8 ± 0.6 | [1,5] hydrogen shift |
| CCC(=N)C(C)C=O | 9.3 ± 0.6 | 62.7 ± 0.6 | [1,3] hydrogen shift |
| C/C=C(/N)CC.[C-]#[O+] | 13.2 ± 0.6 | 100.9 ± 0.6 | loss of carbon monoxide |
| C/C(=C\O)C1(N)CC1 | 29.7 ± 0.6 | 103.8 ± 0.6 |  |